Dissociation, calculated (gas phase, no zero-point energy; products in contact)

(barrier, reaction energy; kJ/mol)
CNC(NC)=C(Br)C(O)Cl → CNC(=[NH+]\C)/C(Br)=C\O.[Cl-]: 20 ± 3, -41 ± 3
ONCS/N=C(\Br)OF → O=C(Br)/N=[S+]\CNO.[F-]: 98 ± 9, +12 ± 9
COC(C=S)(N=S)SN(C)C → CN(C)/[S+]=C(\C=S)N=S.C[O-]: 213 ± 9, +188 ± 9
C=COC/C=C/c1cccs1 → C=C/C=C1\C=CC=[S+]1.C=C[O-]: 216 ± 9, +202 ± 9